Computed reactions, easiest found (gas phase, no zero-point energy; products apart; closed-shell steps only; ±3 kJ/mol)

{"reactant": "C=NCCC(=C)N(C)CN", "reactions_kj_mol": [{"product": "CN(CN)C1=CCNCC1", "barrier": 246, "reaction_energy": -62}, {"product": "C=N.C=NCCC(=C)NC", "barrier": 271, "reaction_energy": 75}, {"product": "C#CN(C)CN.C=NCC", "barrier": 517, "reaction_energy": 176}]}